[1,3] hydrogen shift, calculated barrier (electronic energies, gas phase; closed-shell steps only; ±0.6 kcal/mol)

barrier in kcal/mol
CC(=O)[NH+]1CC1[SiH3] → C/C(O)=[N+]1\CC1[SiH3]: 44.2
CCSPCC(C)/N=C/S → CCSPCC(C)NC=S: 28.5
CC1CCC(=S)[SiH2]1 → CC1CC=C(S)[SiH2]1: 59.0
CC/C=C(O)\C=C(/O)NC → CC/C=C(O)\C=C(/[OH2+])[N-]C: 64.0
C=CC1=NCC(C#N)=N1 → C=C=C1N=C(C#N)CN1: 83.8
C=C1NC(N)=C(O)C1N → C=C1[NH2+]C([NH-])=C(O)C1N: 64.6